Isomers, calculated energies in kcal/mol (electronic energies, gas phase; best shapes found; machine-learned potential)

CC1=C(C)CN(O)CC1  0.0
C=C(C)C1(C)CCN1O  21.0 ± 0.6
CC(C)=C(C)CCN=O  21.6 ± 0.6

CC1=C(Cl)C(=S)C=CC1O  0.0
CC1=C(Cl)C(=S)[C@H]2C[C@@H]1O2  18.1 ± 0.7
C=C/C(C)=C(/Cl)C(=S)C=O  20.7 ± 0.7
CC1=C(Cl)[C@@H]([S-])C2=[O+][C@H]1C2  82.9 ± 2.1